Calculated reaction energies (gas phase, no zero-point energy; relative to separate molecules; from a machine-learned potential, ±0.03 eV)

CO/C=C/[CH:4]=[CH2:3].N#C/[CH:1]=C\[SH:2]>>CO/C=C/[C@H:4]([C@H:1](C#N)C=[S:2])[CH3:3]
broken S2–H5; formed C1–C4, H5–C3
energy change -0.76 eV

C=C/[CH:2]=[CH:3]/OC.N#C/C=C\[SH:1]>>C=C[CH2:2][CH:3](OC)[S:1]/C=C\C#N
broken S1–H4; formed S1–C3, H4–C2
energy change -0.66 eV

C=C/[CH:3]=[CH:4]/OC.S/[CH:1]=C\C#[N:2]>>C=C[C@@H:3]1[C@@H:1](S)C=C=[N:2][C@H:4]1OC
formed C1–C3, N2–C4
energy change 0.95 eV

CO/C=C/[CH:4]=[CH2:3].S/C=[CH:1]\C#[N:2]>>CO/C=C/[CH2:4][CH2:3][N:2]=C=[C:1]=CS
broken C1–H5; formed N2–C3, H5–C4
energy change 1.03 eV

C(=C\[C:1]#[N:2])/C1CO1.CO/[CH:4]=C/C=[CH2:3]>>CO[C@@H:4]1C=C[CH2:3][C:1](/C=C/[C@@H]2CO2)=[N:2]1
formed C1–C3, N2–C4
energy change -1.03 eV

CO/C=C/[CH:4]=[CH2:3].N#C/C=C/[c:1]1cc[cH:2]cc1>>CO/C=C/[C@@H:4]1[C@:1]2(/C=C/C#N)C=C[C@@H:2](C=C2)[CH2:3]1
formed C1–C4, C2–C3
energy change 0.39 eV

CC(C)/[CH:1]=[CH:2]/C#N.CO/[CH:4]=C\C=[CH2:3]>>CO[C@@H:4]1C=C[CH2:3][C@H:1](C(C)C)[C@H:2]1C#N
formed C1–C3, C2–C4
energy change -1.62 eV

CC(C)/[CH:1]=[CH:2]/C#N.CO/[CH:4]=C\C=[CH2:3]>>CO[C@H:4]1C=C[CH2:3][C@H:2](C#N)[C@H:1]1C(C)C
formed C1–C4, C2–C3
energy change -1.64 eV

COC(C=[CH2:4])=[CH2:3].N#C/[CH:2]=[CH:1]/Br>>COC1=C[CH2:4][C@@H:2](C#N)[C@H:1](Br)[CH2:3]1
formed C1–C3, C2–C4
energy change -2.07 eV

C=[CH:4]C(OC)=[CH2:3].N#C/[CH:2]=[CH:1]/Br>>C=[C:4]=C(OC)[CH2:3][CH:1](Br)[CH2:2]C#N
broken C4–H5; formed C1–C3, C2–H5
energy change -0.54 eV

Br/C=[CH:1]/C#[N:2].C=C[C:4](OC)=[CH2:3]>>C=C[CH:4](OC)[CH2:3][N:2]=C=[C:1]=CBr
broken C1–H5; formed N2–C3, H5–C4
energy change 1.12 eV

COC(C=[CH2:3])=[CH2:2].N#C/[CH:1]=C/Br>>CO/C(=C\[CH3:3])[CH2:2]/[C:1](C#N)=C\Br
broken C1–H4; formed C1–C2, H4–C3
energy change -0.94 eV

CO/C=C/[C:1]#[N:2].COC(C=[CH2:4])=[CH2:3]>>CO/C=C/[C:1]1=[N:2][CH2:3]C(OC)=C[CH2:4]1
formed C1–C4, N2–C3
energy change -0.89 eV

C=C(OC)[CH:3]=[CH2:4].CO/[CH:1]=C/C#[N:2]>>C=C(OC)[C@@H:3]1[N:2]=C=C[C@H:1](OC)[CH2:4]1
formed C1–C4, N2–C3
energy change 1.11 eV

COC(C=[CH2:3])=[CH2:2].N#C/C=C/O[CH3:1]>>CO/C(=C/[CH3:3])[CH2:2][CH2:1]O/C=C/C#N
broken C1–H4; formed C1–C2, H4–C3
energy change -1.03 eV

C=CC(=C)O[CH3:3].CO/[CH:1]=C/C#[N:2]>>C=CC(=C)O[CH2:3][CH:1](C=C=[NH:2])OC
broken C3–H4; formed C1–C3, N2–H4
energy change 0.24 eV

C=C(OC)[CH:3]=[CH2:4].N#C/[CH:1]=C\c1scc[cH:2]1>>C=C(OC)[C@H:3]1[C@@H:2]2C=CSC2=C[C@@H:1](C#N)[CH2:4]1
formed C1–C4, C2–C3
energy change -0.91 eV

C(=C/[C:1]#[N:2])/C1CCC1.COC(C=[CH2:4])=[CH2:3]>>COC1=C[CH2:4][N:2]=[C:1](/C=C\C2CCC2)[CH2:3]1
formed C1–C3, N2–C4
energy change -0.83 eV

COC(C=[CH2:4])=[CH2:3].N#C/[CH:2]=[CH:1]\F>>COC1=C[CH2:4][C@@H:2](C#N)[C@@H:1](F)[CH2:3]1
formed C1–C3, C2–C4
energy change -2.05 eV

C=[CH:4]C(OC)=[CH2:3].N#C/[CH:2]=[CH:1]\F>>C=[C:4]=C(OC)[CH2:3][CH:1](F)[CH2:2]C#N
broken C4–H5; formed C1–C3, C2–H5
energy change -0.54 eV

C=C(OC)[CH:3]=[CH2:4].F/[CH:1]=C\C#[N:2]>>C=C(OC)[C@H:3]1[C@H:1](F)C=C=[N:2][CH2:4]1
formed C1–C3, N2–C4
energy change 0.64 eV

C=C[C:4](OC)=[CH2:3].F/[CH:1]=C\C#[N:2]>>C=C[C@:4]1(OC)[C@H:1](F)C=C=[N:2][CH2:3]1
formed C1–C4, N2–C3
energy change 1.08 eV

C=C(OC)[CH:3]=[CH2:4].F/C=[CH:1]\C#[N:2]>>C=C(OC)[CH:3]([N:2]=C=[C:1]=CF)[CH3:4]
broken C1–H5; formed N2–C3, H5–C4
energy change 0.77 eV

CC/[CH:1]=[CH:2]/C#N.COC(C=[CH2:4])=[CH2:3]>>CC[C@@H:1]1[C@@H:2](C#N)[CH2:4]C=C(OC)[CH2:3]1
formed C1–C3, C2–C4
energy change -1.84 eV

C=[CH:4]C(OC)=[CH2:3].CC/C=C/[C:1]#[N:2]>>C=[C:4]=C(OC)[CH2:3][C:1](/C=C/CC)=[NH:2]
broken C4–H5; formed C1–C3, N2–H5
energy change 0.38 eV

COC(C=[CH2:4])=[CH2:3].N#C[CH:2]=[CH2:1]>>COC1=C[CH2:4][CH:2](C#N)[CH2:1][CH2:3]1
formed C1–C3, C2–C4
energy change -1.96 eV

C=C[C:1]#[N:2].COC(C=[CH2:4])=[CH2:3]>>C=C[C:1]1=[N:2][CH2:4]C=C(OC)[CH2:3]1
formed C1–C3, N2–C4
energy change -1.10 eV

C=C[C:1]#[N:2].COC(C=[CH2:4])=[CH2:3]>>C=C[C:1]1=[N:2][CH2:3]C(OC)=C[CH2:4]1
formed C1–C4, N2–C3
energy change -1.07 eV

C=C(OC)[CH:3]=[CH2:4].N#C[CH:2]=[CH2:1]>>C=C(OC)[C@@H:3]1[CH2:1][C@@H:2](C#N)[CH2:4]1
formed C1–C3, C2–C4
energy change -0.93 eV

C(C=[CH2:1])#[N:2].C=C[C:4](OC)=[CH2:3]>>C=C[C:4]1(OC)[CH2:1]C=C=[N:2][CH2:3]1
formed C1–C4, N2–C3
energy change 1.15 eV

C=C(OC)[CH:3]=[CH2:4].C=[CH:1]C#[N:2]>>C=C(OC)[CH2:3][CH2:4][N:2]=C=[C:1]=C
broken C1–H5; formed N2–C4, H5–C3
energy change 0.93 eV

COC(C=[CH2:4])=[CH2:3].N#C/[CH:2]=[CH:1]\Cl>>COC1=C[CH2:4][C@@H:2](C#N)[C@@H:1](Cl)[CH2:3]1
formed C1–C3, C2–C4
energy change -1.86 eV

COC(C=[CH2:4])=[CH2:3].N#C/[CH:2]=[CH:1]\Cl>>COC1=C[CH2:4][C@@H:1](Cl)[C@@H:2](C#N)[CH2:3]1
formed C1–C4, C2–C3
energy change -2.02 eV

C=C[C:4](OC)=[CH2:3].Cl/[CH:1]=C\C#[N:2]>>C=C[C@@:4]1(OC)[C@@H:1](Cl)C=C=[N:2][CH2:3]1
formed C1–C4, N2–C3
energy change 1.16 eV